Isomers, calculated energies in kcal/mol (electronic energies, gas phase; best shapes found; machine-learned potential, ±0.6 kcal/mol)

C=C1CCC1(C=O)CN  0.0
NC[C@@]1(C=O)C[C@H]2C[C@H]21  8.5
C=C1CC[C@@]12CN[C@H]2O  11.7
C#CCC/C(=C/O)CN  13.6
O=C[C@@]12CC[C@H]1CNC2  14.0
NCC12CC=C1COC2  19.3

---

CC1=CNC(=O)C1  0.0
CC1=COC(=N)C1  17.4
C/C(=C/O)CC#N  20.1
C/C(C=O)=C/C=N  28.7
CC(C=O)C=C=N  40.7
CC1=CO[C@@H]2N[C@H]12  44.8